Computed reactions, easiest found (gas phase, no zero-point energy; relative to separate molecules; ±0.8 kcal/mol)

CN1C=CN1.N=C1CC(O)O1

| product | barrier (kcal/mol) | reaction energy (kcal/mol) | kind |
|---|---|---|---|
| CN1N=C[C@@H]1[C@]1(N)C[C@@H](O)O1 | 29.4 | -25.3 | addition |